Easiest reactions found, calculated (gas phase, no zero-point energy; products apart)

CCCC(=O)C(=S)CC
→ CC/C=C(\[O-])C(=[SH+])CC: energy change 171 ± 9 kJ/mol   activation energy 214 ± 9 kJ/mol  ([1,4] hydrogen shift)
→ C=C.CCCC(=O)C=S: energy change 131 ± 3 kJ/mol   activation energy 274 ± 9 kJ/mol  (loss of ethylene)
→ CC[C@H]1S[C@@H](CC)C1=O: energy change -14 ± 3 kJ/mol   activation energy 289 ± 9 kJ/mol
→ CC/C=C(\O)C(=S)CC: energy change 5 ± 3 kJ/mol   activation energy 302 ± 3 kJ/mol  ([1,3] hydrogen shift)
FCC#CNS
→ FCC=C=[NH+][S-]: energy change 20 ± 2 kJ/mol   activation energy 177 ± 2 kJ/mol  ([1,4] hydrogen shift)
→ C=C=C(F)NS: energy change -17 ± 2 kJ/mol   activation energy 245 ± 2 kJ/mol  ([1,3] shift of a group)
→ C=C=C=NS.F: energy change 31 ± 2 kJ/mol   activation energy 262 ± 2 kJ/mol  (loss of hydrogen fluoride)